Computed reactions and their energies (gas phase, electronic energies; reactants and products apart; closed-shell steps only; from a machine-learned potential)

Start: CC1(F)CCC[SiH2]1
* C=C1CCC[SiH2]1.F, ΔE +54 ± 2 kJ/mol
* CC1=[SiH]CCC1.F, ΔE +140 ± 2 kJ/mol
* C[C@]12CC[C@H]1[SiH2]2.F, ΔE +205 ± 2 kJ/mol

Start: CC1=CC1C(=N)C=O
* C=C=C/C=C(\N)C=O, ΔE -90 ± 2 kJ/mol
* CC1=CC1.N#CC=O, ΔE +92 ± 2 kJ/mol
* C=C1[C@H]2C(=N)[C@@H](O)[C@@H]12, ΔE +18 ± 2 kJ/mol
* CC1=CC1[C]N.[C-]#[O+], ΔE +152 ± 2 kJ/mol

Start: CC1CCC(Cl)=CCO1
* C=CC(Cl)CCC(C)=O, ΔE -26 ± 3 kJ/mol
* C=CCC/C(Cl)=C\CO, ΔE +55 ± 3 kJ/mol
* C=C[C@]1(Cl)CC[C@@H](C)O1, ΔE -27 ± 3 kJ/mol
* C/C=C/C/C(Cl)=C\CO, ΔE +48 ± 3 kJ/mol
* C[C@H]1C[C@H]2[C@@H](Cl)[C@@H]2CO1, ΔE +153 ± 3 kJ/mol
* CC1CC=C=CCO1.Cl, ΔE +187 ± 3 kJ/mol
* C=CC(C)(Cl)CCC=O, ΔE -7 ± 3 kJ/mol

Start: S=C1[BH-]2[NH2+]C21.S=C=NC1CO1
* C=C(N=C=S)OC1[NH2+][BH-]=C1S, ΔE -159 ± 3 kJ/mol

Start: C=C(Br)C1=C(Cl)CCO1
* ClC12CCOC1=C(Br)C2, ΔE +66 ± 3 kJ/mol
* C=C(Br)C(=O)C1(Cl)CC1, ΔE +24 ± 3 kJ/mol
* C=C(Br)[C-]1[O+]=CCC1Cl, ΔE +149 ± 9 kJ/mol
* C/C(Br)=C1\OCC=C1Cl, ΔE -14 ± 3 kJ/mol
* C=C(Br)C1(Cl)C=CCO1, ΔE -6 ± 3 kJ/mol
* C=C(Br)[C-]1[OH+]CC=C1Cl, ΔE +292 ± 3 kJ/mol
* C/C(Br)=C1/OCC=C1Cl, ΔE -13 ± 3 kJ/mol

Start: C/C=N/NC=N.C=CC=C=NN
* C=C/C=C(/[N-]N)C(C)/N=[NH+]\C=N, ΔE +20 ± 9 kJ/mol
* C=CC(/C=N/N)N(C=C)NC=N, ΔE -69 ± 4 kJ/mol
* C/C=N/NC(N)CC=C=C=NN, ΔE -3 ± 4 kJ/mol
* C[C@@H](/N=N\C=N)[C@H](C)C=C=NN, ΔE -48 ± 4 kJ/mol